Isomers by computed energy, kJ/mol (gas phase, no zero-point energy; best shapes found; ±2 kJ/mol)

isomer,energy
CC(=N)/N=N\C=O,0
CC1=NN=CON1,88
C=C1NN=CON1,114